Calculated relative energies of isomers, eV (electronic energies, gas phase; best shapes found; ±0.03 eV)

isomer,energy
CC(C)=CC(C)/C(S)=N/CS,0.00
CC(=C/C(C)C)/C(S)=N/CS,0.07
CC(C)CC1(C)S/C1=N\CS,0.13